Calculated barriers (gas phase, electronic energies; closed-shell steps only; from a machine-learned potential)

# CC=C=C(CS)/N=N/C
1. CC=C=C(C[S-])/N=[NH+]/C; Ea = 126 ± 3 kJ/mol  ([1,5] hydrogen shift)
2. C=S.CCC#C/N=N/C; Ea = 199 ± 3 kJ/mol
3. CCC1=C(/N=N/C)CS1; Ea = 275 ± 3 kJ/mol
4. C=NNC(=C=CC)CS; Ea = 275 ± 3 kJ/mol  ([1,3] hydrogen shift)
5. C=C/C=C(CS)\N=N\C; Ea = 293 ± 3 kJ/mol  ([1,3] hydrogen shift)
# C/N=C\c1cccs1
1. C=N[C@@H]1[C@H]2C=CS[C@H]21; Ea = 274 ± 9 kJ/mol
2. [CH2-]/[NH+]=C\c1cccs1; Ea = 288 ± 2 kJ/mol  ([1,2] hydrogen shift)
# C=C1SCCC1(C)C
1. C=CC(C)(C)C(=C)S; Ea = 319 ± 9 kJ/mol
2. C=CC(C)(C)C(C)=S; Ea = 345 ± 3 kJ/mol
3. C=CC(C)(C)CC=S; Ea = 355 ± 3 kJ/mol
4. CC1(C)C=CSCC1; Ea = 505 ± 2 kJ/mol
# C=CCCCCOP(=O)(O)O
1. C=CCCC=C.O=P(O)(O)O; Ea = 197 ± 3 kJ/mol
# CC/C=N/CC(C)(C)C
1. C=C(C)C.CC/C=N/C; Ea = 450 ± 3 kJ/mol
# CCOC(=O)OC(C)C
1. C=CC.CCOC(=O)O; Ea = 207 ± 2 kJ/mol  (loss of propene)
2. C=C.CC(C)OC(=O)O; Ea = 216 ± 2 kJ/mol  (loss of ethylene)
3. CCOC(C)C.O=C=O; Ea = 286 ± 2 kJ/mol  (loss of carbon dioxide)
4. CCO[C@@]1(O)C[C@@H](C)O1; Ea = 379 ± 2 kJ/mol